Calculated reactions, lowest barriers found (electronic energies, gas phase; relative to separate molecules; products apart, ions in contact)

reaction, barrier, reaction energy (kcal/mol)
CCC(=O)[C@H](F)[C@@](C)(S)NC>>CCC(=O)[C@H](F)[C@@](C)([S-])[NH2+]C  31 ± 1  9 ± 1
CCC(=O)[C@H](F)[C@@](C)(S)NC>>CCC(=O)/C(F)=C(\C)S.CN  68 ± 1  16 ± 1
CCC(=O)[C@H](F)[C@@](C)(S)NC>>C/C=C(/O)[C@H](F)[C@@](C)(S)NC  73 ± 1  13 ± 1
C[C@H]1[C@H](Br)[C@@]1(C)Br>>C/C(Br)=C\C(C)Br  43 ± 2  -9 ± 1
C[C@H]1[C@H](Br)[C@@]1(C)Br>>C/C(=C\Br)C(C)Br  46 ± 2  -10 ± 1
C[C@H]1[C@H](Br)[C@@]1(C)Br>>C/C=C(/C)C(Br)Br  46 ± 2  -6 ± 1
C[C@H]1[C@H](Br)[C@@]1(C)Br>>Br.C=C1[C@@H](C)[C@@H]1Br  62 ± 1  32 ± 1
C[C@H]1[C@H](Br)[C@@]1(C)Br>>C=CC(C)(Br)CBr  66 ± 1  -6 ± 1
C[C@H]1[C@H](Br)[C@@]1(C)Br>>Br.CC1=CC1(C)Br  71 ± 1  35 ± 1
CC(=N)SN=O.O=CC(=O)S>>CC(=[NH2+])SN=O.O=CC(=O)[S-]  11 ± 1  6 ± 1
C=C=C=C(CCl)C(C)(S)CC>>C=C=C[C@]1(CCl)S[C@@]1(C)CC  38 ± 2  -13 ± 1
C=C=C=C(CCl)C(C)(S)CC>>C=CC#CCCl.CCC(C)=S  46 ± 1  13 ± 1
C=C=C=C(CCl)C(C)(S)CC>>C=C(C#CCCl)C(C)(S)CC  53 ± 1  -8 ± 1
C=C=C=C(CCl)C(C)(S)CC>>C=C(S)CC.C=CC#CCCl  59 ± 1  18 ± 1
C=C=C=C(CCl)C(C)(S)CC>>CCC1(C)SC(C)=C=C1CCl  71 ± 1  8 ± 2
C=C=C=C(CCl)C(C)(S)CC>>C=C=C=C(CCl)C(C)=S.CC  77 ± 1  14 ± 1